Loss of fluoromethane: 4 computed examples (gas phase, electronic energies; products apart; closed-shell steps only)

barrier, reaction energy in kcal/mol
C[Si](C)(C)C(O)CF → CF.C[Si](C)(C)C=O: 87.3 ± 0.6, 22.2 ± 0.6
CC1(CF)COC1 → C=C1COC1.CF: 109.7 ± 0.5, 30.9 ± 0.5
CC1=CCCC1(C)CF → CC1=C(C)CC=C1.CF: 77.0 ± 0.6, 21.7 ± 0.6
C=C(S)C(C)(C)CF → C=C(C)C(=C)S.CF: 81.8 ± 2.1, 23.0 ± 0.6